Calculated reactions, lowest barriers found (gas phase, no zero-point energy; products apart)

reaction, barrier, reaction energy (eV)
COC(O)(CCO)CC(F)(F)F>>CO.O=C(CCO)CC(F)(F)F  1.99 ± 0.04  0.38 ± 0.04
COC(O)(CCO)CC(F)(F)F>>CO/C(=C\C(F)(F)F)CCO.O  2.74 ± 0.04  0.86 ± 0.04
COC(O)(CCO)CC(F)(F)F>>CO.OCC/C(O)=C\C(F)(F)F  2.81 ± 0.04  0.77 ± 0.04
COC(O)(CCO)CC(F)(F)F>>C=CC(O)(CC(F)(F)F)OC.O  3.07 ± 0.04  0.55 ± 0.04
COC(O)(CCO)CC(F)(F)F>>CC(F)(F)F.COC(=O)CCO  3.13 ± 0.04  -0.45 ± 0.04
COC(O)(CCO)CC(F)(F)F>>COC(O)(C=C(F)F)CCO.F  3.16 ± 0.04  1.35 ± 0.04
COC(O)(CCO)CC(F)(F)F>>CCO.COC(=O)CC(F)(F)F  3.61 ± 0.04  -0.09 ± 0.04
COC(O)(CCO)CC(F)(F)F>>C=O.COC(C)(O)CC(F)(F)F  4.33 ± 0.04  0.74 ± 0.04
ClC12C=C(CC1)COC2>>C=C1C=C(Cl)CC1.C=O  0.80 ± 0.03  -0.88 ± 0.03
ClC12C=C(CC1)COC2>>Cl[C@]12CC[C@@H]3[C@H](OC1)[C@@H]32  2.88 ± 0.03  -1.52 ± 0.03
ClC12C=C(CC1)COC2>>Cl[C@]12COC[C@@]3(C[C@@H]13)C2  3.04 ± 0.09  0.04 ± 0.03
C=NC1NN1C>>C=NN/C=N\C  1.49 ± 0.02  -0.67 ± 0.02
C=NC1NN1C>>C=N[CH-][N+](C)=N  1.65 ± 0.02  0.00 ± 0.02
C=NC1NN1C>>C=N[CH-]/[NH+]=N/C  1.69 ± 0.02  0.13 ± 0.02
C=NC1NN1C>>C=NC(N)N=C  2.49 ± 0.02  -1.24 ± 0.02
COC(O)(S)Cc1ccc(F)cc1>>COC(=O)Cc1ccc(F)cc1.S  1.35 ± 0.04  -0.22 ± 0.04
COC(O)(S)Cc1ccc(F)cc1>>CO.OC(=S)Cc1ccc(F)cc1  1.46 ± 0.04  0.33 ± 0.04
COC(O)(S)Cc1ccc(F)cc1>>COC(=S)Cc1ccc(F)cc1.O  1.62 ± 0.04  0.11 ± 0.04
COC(O)(S)Cc1ccc(F)cc1>>CO.O=C(S)Cc1ccc(F)cc1  1.75 ± 0.04  0.24 ± 0.04
COC(O)(S)Cc1ccc(F)cc1>>C=C1C=CC(F)=CC1.COC(O)=S  2.53 ± 0.04  1.46 ± 0.04
COC(O)(S)Cc1ccc(F)cc1>>CO[C@]1(O)C[C@@]2(C=CC(F)=CC2)S1  2.77 ± 0.10  1.14 ± 0.04
COC(O)(S)Cc1ccc(F)cc1>>CO[C@]1(S)C[C@@]2(C=CC(F)=CC2)O1  3.25 ± 0.04  1.70 ± 0.04
COC(O)(S)Cc1ccc(F)cc1>>COC(=O)S.Cc1ccc(F)cc1  3.36 ± 0.04  -0.16 ± 0.04
COC(O)(S)Cc1ccc(F)cc1>>CO[C@]1(S)CC2=CC=C(F)C[C@H]2O1  3.68 ± 0.04  1.09 ± 0.04